Lowest calculated barriers found (gas phase, no zero-point energy; products apart; machine-learned potential)

Reactions of O=C1C=NC=CCC1
  O=C1CC=CC=NC1   barrier 29.9 ± 0.6 kcal/mol, ΔE = -2.8 ± 0.6 kcal/mol  ([1,5] hydrogen shift)
  O=C1[C@H]2CCC=N[C@@H]12   barrier 59.6 ± 0.6 kcal/mol, ΔE = 20.5 ± 0.6 kcal/mol
  OC1=CCC=CN=C1   barrier 66.8 ± 0.6 kcal/mol, ΔE = 5.9 ± 0.6 kcal/mol  ([1,3] hydrogen shift)
  C1=N[C@@H]2O[C@@]23CC[C@@H]13   barrier 66.9 ± 0.6 kcal/mol, ΔE = 32.0 ± 0.6 kcal/mol
  O=C1CC[C@@H]2C=N[C@@H]12   barrier 69.0 ± 0.6 kcal/mol, ΔE = 40.5 ± 0.6 kcal/mol  (ring closure (ring of 4))
  C1=NC=C2CCC1O2   barrier 71.5 ± 2.1 kcal/mol, ΔE = 38.6 ± 0.6 kcal/mol  (ring closure (ring of 5))
  OC1=C=NC=CCC1   barrier 72.6 ± 0.6 kcal/mol, ΔE = 37.4 ± 0.6 kcal/mol  ([1,3] hydrogen shift)

Reactions of C=NC1=C(C)CC(O)O1
  C=C1CC(O)O/C1=N/C   barrier 39.8 ± 0.6 kcal/mol, ΔE = -0.5 ± 0.6 kcal/mol  ([1,5] hydrogen shift)
  C=NC(=O)C(C)CC=O   barrier 43.8 ± 0.6 kcal/mol, ΔE = -6.0 ± 0.6 kcal/mol
  C=N/C(O)=C(\C)CC=O   barrier 45.4 ± 0.6 kcal/mol, ΔE = 10.3 ± 0.6 kcal/mol
  C[C@@]12CN=C1O[C@H](O)C2   barrier 47.2 ± 0.6 kcal/mol, ΔE = 19.3 ± 0.6 kcal/mol  (ring closure (ring of 4))
  C=Nc1occc1C.O   barrier 63.3 ± 0.6 kcal/mol, ΔE = 4.2 ± 0.6 kcal/mol  (loss of water)
  C/N=C1\OC(O)C=C1C   barrier 81.1 ± 0.6 kcal/mol, ΔE = -9.9 ± 0.6 kcal/mol  ([1,5] hydrogen shift)

Reactions of CNN/C=C\N
  CN.N=CC=N   barrier 31.5 ± 0.4 kcal/mol, ΔE = -6.9 ± 0.4 kcal/mol  (loss of methylamine)
  C/N=[NH+]/[CH-]CN   barrier 73.8 ± 0.4 kcal/mol, ΔE = 15.0 ± 0.4 kcal/mol  ([1,4] hydrogen shift)